[R]CC(O)(OC)C(=C)C (loss of methanol): computed barriers against R (gas phase, no zero-point energy; products apart; lowest routes found; machine-learned potential)

R = chloro: C=C(C)C(O)(CCl)OC → C=C(C)C(=O)CCl.CO

barrier, reaction energy (kcal/mol)
- H  43.1 ± 0.3  8.3 ± 0.3
- methyl  43.5 ± 0.4  8.6 ± 0.4
- acetamido  44.5 ± 0.8  9.0 ± 0.8
- chloro  45.2 ± 0.7  10.1 ± 0.6
- allyl  45.7 ± 0.5  7.7 ± 0.4
- difluoromethyl  45.8 ± 0.8  7.6 ± 0.8
- cyclopropyl  46.2 ± 0.4  10.2 ± 0.5